Computed reactions, easiest found (gas phase, no zero-point energy; reactants and products apart; closed-shell steps only; machine-learned potential)

CC(=O)O[C@@H](O)[C@H](O)C=O
1. CC(=O)O.O=CC(O)C=O; barrier 21 ± 1 kcal/mol, ΔE = 15 ± 1 kcal/mol  (loss of acetic acid)
2. CC(=O)OC=O.O/C=C\O; barrier 42 ± 1 kcal/mol, ΔE = 25 ± 1 kcal/mol
3. CC(=O)O[C@H]1O[C@@H](O)[C@H]1O; barrier 57 ± 1 kcal/mol, ΔE = 14 ± 1 kcal/mol
4. CC(=O)OC(C=O)C(O)O; barrier 65 ± 1 kcal/mol, ΔE = 4 ± 1 kcal/mol
5. CC(=O)OC(O)/C(O)=C\O; barrier 75 ± 1 kcal/mol, ΔE = 10 ± 1 kcal/mol  ([1,3] hydrogen shift)

* * *

CCN(S)C(O)=S
1. CCN(S)C(=O)S; barrier 26 ± 1 kcal/mol, ΔE = -6 ± 1 kcal/mol  ([1,3] hydrogen shift)
2. C=C.O/C(S)=N\S; barrier 57 ± 1 kcal/mol, ΔE = 33 ± 1 kcal/mol  (loss of ethylene)
3. C=C.OC(=S)NS; barrier 78 ± 1 kcal/mol, ΔE = 24 ± 1 kcal/mol  (loss of ethylene)

* * *

C=C(C)CN1NN1.CSCC(=O)S
1. CSCC(=S)OC(C)(C)CN1NN1; barrier 28 ± 1 kcal/mol, ΔE = -11 ± 1 kcal/mol  (addition)
2. CSCC(=S)OCC(C)CN1NN1; barrier 38 ± 1 kcal/mol, ΔE = -13 ± 1 kcal/mol  (addition)
3. CSCC(=O)SCC(C)CN1NN1; barrier 51 ± 1 kcal/mol, ΔE = -25 ± 1 kcal/mol  (addition)

* * *

CC(P)CN(C)C
1. C=C(C)P.CNC; barrier 68 ± 1 kcal/mol, ΔE = 19 ± 1 kcal/mol  (loss of dimethylamine)
2. CC=P.CN(C)C; barrier 75 ± 1 kcal/mol, ΔE = 23 ± 1 kcal/mol
3. C.CN(C)CC=P; barrier 91 ± 2 kcal/mol, ΔE = 20 ± 1 kcal/mol  (loss of methane)

* * *

C=C(N)C(=C)F
1. NC1=C(F)CC1; barrier 44 ± 1 kcal/mol, ΔE = 9 ± 1 kcal/mol  (ring closure (ring of 4))
2. C=C(F)C(C)=N; barrier 66 ± 1 kcal/mol, ΔE = -4 ± 1 kcal/mol  ([1,3] hydrogen shift)
3. CC1(F)CC1=N; barrier 68 ± 2 kcal/mol, ΔE = 23 ± 1 kcal/mol
4. C#CC(=C)N.F; barrier 79 ± 1 kcal/mol, ΔE = 28 ± 1 kcal/mol  (loss of hydrogen fluoride)

* * *

BC/N=C/C(N)PSC
1. CSPC(N)CN1BC1; barrier 17 ± 1 kcal/mol, ΔE = -11 ± 1 kcal/mol
2. BC/N=C/C([NH3+])[P-]SC; barrier 36 ± 1 kcal/mol, ΔE = 24 ± 1 kcal/mol  ([1,3] hydrogen shift)
3. BCN/C=C(/N)PSC; barrier 65 ± 1 kcal/mol, ΔE = 1 ± 1 kcal/mol  ([1,3] hydrogen shift)